Calculated reactions and barriers (gas phase, electronic energies; relative to the pair in contact; products in contact)

C[S-:3].O=[S:1](=O)(CCF)[Cl:2] → C[S:3][S:1](=O)(=O)CCF.[Cl-:2] (substitution at sulfur): broken S1–Cl2; formed S1–S3; barrier 6.7 ± 0.7 kcal/mol, energy change -29.4 ± 0.6 kcal/mol

O=[S:1](=O)(CBr)[Cl:2].[Br-:3] → O=[S:1](=O)(CBr)[Br:3].[Cl-:2] (substitution at sulfur): broken S1–Cl2; formed S1–Br3; barrier 15.1 ± 0.5 kcal/mol, energy change 5.3 ± 0.6 kcal/mol

O=[S:2](=O)(Cl)[CH2:1]Br.[Br-:3] → Br[CH2:1][Br:3].O=[S:2]([O-])Cl (substitution at carbon): broken C1–S2; formed C1–Br3; barrier 21.7 ± 0.5 kcal/mol, energy change -7.5 ± 0.6 kcal/mol

O=[S:2](=O)(Cl)[CH2:1]Br.[Br-:3] → Br[CH2-:1].O=[S:2](=O)(Cl)[Br:3] (substitution at sulfur): broken C1–S2; formed S2–Br3; barrier 52.0 ± 2.1 kcal/mol, energy change 46.5 ± 2.1 kcal/mol

CS(=O)(=O)[CH2:1]S(=O)(=O)Cl.N#[C-:2] → CS(=O)([O-])=[CH:1]S(=O)(=O)Cl.N#[CH:2] (hydrogen transfer between molecules): broken C1–H3; formed H3–C2; barrier 0.6 ± 0.8 kcal/mol, energy change -23.3 ± 0.8 kcal/mol

CS(=O)(=O)C[S:1](=O)(=O)Cl.N#[C-:2] → CS(=O)(=O)C[S:1](=O)([O-])(Cl)[C:2]#N (addition): formed S1–C2; barrier 16.2 ± 0.8 kcal/mol, energy change 5.3 ± 0.8 kcal/mol

C[S:1](=O)(CS(=O)(=O)Cl)=[O:2].N#[C-:3] → C[S:1](=O)CS(=O)(=O)Cl.N#[C:3][O-:2] (substitution at oxygen): broken S1–O2; formed O2–C3; barrier 57.8 ± 0.9 kcal/mol, energy change -13.8 ± 0.8 kcal/mol

CC[S:1](=O)(=O)[Cl:2].[O-]N=[O:3] → CC[S:1](=O)(=O)[O:3]N=O.[Cl-:2] (substitution at sulfur): broken S1–Cl2; formed S1–O3; barrier 9.7 ± 0.7 kcal/mol, energy change -5.4 ± 0.7 kcal/mol

C[CH2:1]S(=O)(=O)Cl.[O-]N=[O:2] → C[CH:1]=S(=O)([O-])Cl.O=N[OH:2] (hydrogen transfer between molecules): broken C1–H3; formed H3–O2; barrier 11.1 ± 0.7 kcal/mol, energy change 10.0 ± 0.7 kcal/mol

C[CH2:1][S:2](=O)(=O)Cl.[O-]N=[O:3] → C[CH2:1][O:3]N=O.O=[S:2]([O-])Cl (substitution at carbon): broken C1–S2; formed C1–O3; barrier 18.8 ± 0.7 kcal/mol, energy change -19.1 ± 0.6 kcal/mol

C=[N+]([O-])[O-:2].SC[SH:1] → C=[N+]([O-])[OH:2].SC[S-:1] (hydrogen transfer between molecules): broken S1–H3; formed H3–O2; barrier 2.2 ± 0.5 kcal/mol, energy change -2.4 ± 0.5 kcal/mol

S[CH2:1][SH:2].[O-][N+]([O-])=[CH2:3] → O=[N+]([O-])[CH2:3][CH2:1]S.[SH-:2] (substitution at carbon): broken C1–S2; formed C1–C3; barrier 34.1 ± 0.5 kcal/mol, energy change -14.1 ± 0.5 kcal/mol

C=[N+]([O-])[O-:3].S[CH2:1][SH:2] → C=[N+]([O-])[O:3][CH2:1]S.[SH-:2] (substitution at carbon): broken C1–S2; formed C1–O3; barrier 39.7 ± 0.5 kcal/mol, energy change 10.5 ± 0.5 kcal/mol

C[O+]=[CH2:6].F[CH2:5][CH2:1][S:2](Cl)(=[O:3])=[O:4] → CO[CH2:6][O:4][S+:2](Cl)[OH:3].F[CH:5]=[CH2:1] (exchange): broken C1–S2, C5–H7; formed O3–H7, O4–C6; barrier 52.2 ± 0.8 kcal/mol, energy change 17.4 ± 0.7 kcal/mol

C=[O+:2][CH3:3].O=S(Cl)(CCF)=[O:1] → C=[O:2].O=S(Cl)(CCF)=[O+:1][CH3:3] (substitution at carbon): broken O2–C3; formed O1–C3; barrier 54.7 ± 0.7 kcal/mol, energy change 15.0 ± 0.7 kcal/mol

CC(=O)[O-:3].O=[S:1](=O)(CCCl)[Cl:2] → CC(=O)[O:3][S:1](=O)(=O)CCCl.[Cl-:2] (substitution at sulfur): broken S1–Cl2; formed S1–O3; barrier 13.8 ± 0.8 kcal/mol, energy change -12.2 ± 0.8 kcal/mol

C=[O+:2][CH3:3].O=S(=O)(Cl)CC1C[O:1]1 → C=[O:2].O=S(=O)(Cl)CC1C[O+:1]1[CH3:3] (substitution at carbon): broken O2–C3; formed O1–C3; barrier 51.3 ± 0.8 kcal/mol, energy change 6.6 ± 0.8 kcal/mol

CC(=O)[O-:2].O=S(=O)(Cl)[CH2:1]c1ccncc1 → CC(=O)[OH:2].O=S([O-])(Cl)=[CH:1]c1ccncc1 (hydrogen transfer between molecules): broken C1–H3; formed H3–O2; barrier 4.2 ± 1.1 kcal/mol, energy change -4.2 ± 1.1 kcal/mol

CC(=O)[O-:3].O=[S:2](=O)(Cl)[CH2:1]c1ccncc1 → CC(=O)[O:3][CH2:1]c1ccncc1.O=[S:2]([O-])Cl (substitution at carbon): broken C1–S2; formed C1–O3; barrier 16.6 ± 1.1 kcal/mol, energy change -22.8 ± 1.1 kcal/mol

CC(=O)[O-:3].O=[S:1](=O)(Cc1ccncc1)[Cl:2] → CC(=O)[O:3][S:1](=O)(=O)Cc1ccncc1.[Cl-:2] (substitution at sulfur): broken S1–Cl2; formed S1–O3; barrier 27.2 ± 1.1 kcal/mol, energy change -16.7 ± 1.1 kcal/mol

C=[O+:2][CH3:3].O=S(=O)(Cl)CB(O)[OH:1] → C=[O:2].O=S(=O)(Cl)CB(O)[OH+:1][CH3:3] (substitution at carbon): broken O2–C3; formed O1–C3; barrier 13.9 ± 0.8 kcal/mol, energy change 0.2 ± 0.8 kcal/mol

C=[O+:2][CH3:3].O=S(Cl)(CB(O)O)=[O:1] → C=[O:2].O=S(Cl)(CB(O)O)=[O+:1][CH3:3] (substitution at carbon): broken O2–C3; formed O1–C3; barrier 18.2 ± 0.8 kcal/mol, energy change 3.5 ± 0.8 kcal/mol

C#CC[CH2:1][S:2](=O)(=O)Cl.[Br-:3] → C#CC[CH2:1][Br:3].O=[S:2]([O-])Cl (substitution at carbon): broken C1–S2; formed C1–Br3; barrier 21.1 ± 0.6 kcal/mol, energy change -6.2 ± 0.8 kcal/mol

C#C[CH2:3][CH2:1][S:2](=O)(=O)Cl.[Br-:4] → C#C[CH:3]=[CH2:1].O=[S:2]([O-])Cl.[BrH:4] (loss of hydrogen bromide): broken C1–S2, C3–H5; formed H5–Br4; barrier 33.1 ± 0.7 kcal/mol, energy change 12.0 ± 0.7 kcal/mol

O=S(=O)(Cl)CCC#[CH:1].[Br-:2] → O=S(=O)(Cl)CC/[C-]=[CH:1]/[Br:2] (addition): formed C1–Br2; barrier 42.2 ± 0.7 kcal/mol, energy change 40.9 ± 0.7 kcal/mol

CC(=O)[O-:2].O=S(=O)(Cl)[CH3:1] → CC(=O)[OH:2].O=S([O-])(Cl)=[CH2:1] (hydrogen transfer between molecules): broken C1–H3; formed H3–O2; barrier 6.2 ± 0.6 kcal/mol, energy change 1.9 ± 0.6 kcal/mol

CC(=O)[O-:3].C[S:1](=O)(=O)[Cl:2] → CC(=O)[O:3][S:1](C)(=O)=O.[Cl-:2] (substitution at sulfur): broken S1–Cl2; formed S1–O3; barrier 7.9 ± 0.6 kcal/mol, energy change -8.6 ± 0.6 kcal/mol

CC(=O)[O-:3].O=[S:2](=O)(Cl)[CH3:1] → CC(=O)[O:3][CH3:1].O=[S:2]([O-])Cl (substitution at carbon): broken C1–S2; formed C1–O3; barrier 17.8 ± 0.6 kcal/mol, energy change -19.2 ± 0.6 kcal/mol